Calculated start, saddle point and product (gas phase, electronic energies; ±0.6 kcal/mol)

CC(=O)OC1(Br)CN/C1=C/O → CC(=O)O.O=CC1=C(Br)CN1 (loss of acetic acid)

Reactant (Å):
C -1.555 -2.117 1.582
C -0.493 -1.070 1.485
O 0.128 -0.590 2.390
O -0.303 -0.704 0.181
C 0.726 0.220 -0.061
Br 2.448 -0.708 0.040
C 0.700 1.582 0.658
N 0.821 2.240 -0.674
C 0.553 0.994 -1.328
C 0.253 0.643 -2.576
O 0.078 -0.643 -2.994
H -2.419 -1.833 0.986
H -1.832 -2.252 2.622
H -1.166 -3.053 1.183
H 1.518 1.787 1.340
H -0.261 1.736 1.146
H 0.162 2.985 -0.852
H 0.123 1.362 -3.370
H 0.241 -1.239 -2.256

Transition state (Å), 44.0 kcal/mol above it:
C -1.737 -2.470 1.217
C -0.854 -1.253 1.022
O -0.428 -0.616 1.982
O -0.592 -0.974 -0.212
C 1.176 0.525 -0.009
Br 2.369 -0.863 0.203
C 1.106 1.797 0.792
N 0.799 2.519 -0.497
C 0.787 1.238 -1.149
C 0.405 0.792 -2.388
O 0.105 -0.458 -2.569
H -2.661 -2.348 0.657
H -1.952 -2.618 2.271
H -1.226 -3.344 0.816
H 2.051 2.098 1.238
H 0.297 1.798 1.516
H -0.115 2.956 -0.483
H 0.284 1.441 -3.246
H -0.098 -0.877 -1.664

Product (Å), at 0.1 kcal/mol:
C -2.363 -1.742 1.084
C -1.574 -0.976 0.065
O -1.529 0.232 -0.002
O -0.929 -1.792 -0.769
C 1.861 0.198 0.042
Br 2.795 -1.387 -0.128
C 1.807 1.258 1.107
N 1.073 2.105 0.099
C 1.142 0.981 -0.789
C 0.627 0.893 -2.147
O 0.353 -0.168 -2.678
H -3.177 -2.261 0.583
H -2.763 -1.062 1.827
H -1.732 -2.494 1.552
H 2.759 1.691 1.403
H 1.203 1.004 1.977
H 0.117 2.287 0.390
H 0.490 1.844 -2.679
H -0.437 -1.268 -1.433

Changing bonds at start, saddle and product (Å; atoms numbered as listed): O4-C5 1.40, 2.33, 3.52; O11-H19 0.96, 1.02, 1.84; O4-H19 2.55, 1.54, 0.98


C=CCCOCC(N)=O → C=CCCOCC(=N)O ([1,3] hydrogen shift)

Reactant (Å):
C -0.086 -1.861 -0.461
O 0.327 -0.712 0.243
C -0.294 0.460 -0.250
C 0.604 -3.101 0.069
N 1.475 -2.889 1.075
O 0.360 -4.191 -0.413
C 0.198 1.627 0.571
C -0.371 2.955 0.170
C -1.237 3.171 -0.820
H -1.165 -2.015 -0.367
H 0.152 -1.779 -1.525
H -1.382 0.361 -0.173
H -0.042 0.594 -1.308
H 1.618 -1.959 1.422
H 1.959 -3.673 1.468
H -0.034 1.439 1.622
H 1.288 1.668 0.505
H -0.030 3.801 0.755
H -1.617 2.373 -1.442
H -1.592 4.168 -1.034

Transition state (Å), 47.4 kcal/mol above it:
C 0.002 -1.809 -0.356
O 0.367 -0.627 0.305
C -0.295 0.502 -0.238
C 0.743 -2.951 0.245
N 1.607 -2.946 1.214
O 0.595 -4.163 -0.161
C 0.151 1.716 0.540
C -0.459 3.005 0.082
C -1.326 3.153 -0.920
H -1.071 -2.009 -0.266
H 0.244 -1.767 -1.424
H -1.380 0.366 -0.163
H -0.041 0.604 -1.299
H 1.894 -2.113 1.702
H 1.483 -4.206 0.824
H -0.083 1.559 1.596
H 1.239 1.789 0.480
H -0.152 3.886 0.634
H -1.675 2.319 -1.512
H -1.711 4.128 -1.177

Product (Å), at 12.2 kcal/mol:
C 0.069 -1.804 -0.276
O 0.409 -0.602 0.356
C -0.264 0.509 -0.205
C 0.842 -2.919 0.365
N 1.677 -2.842 1.307
O 0.534 -4.101 -0.208
C 0.167 1.735 0.564
C -0.451 3.017 0.095
C -1.313 3.156 -0.911
H -1.002 -2.016 -0.183
H 0.309 -1.776 -1.346
H -1.348 0.365 -0.130
H -0.008 0.603 -1.266
H 1.767 -1.873 1.596
H 1.064 -4.765 0.249
H -0.069 1.584 1.620
H 1.255 1.817 0.508
H -0.151 3.901 0.646
H -1.655 2.319 -1.502
H -1.702 4.129 -1.171

Bond lengths, start to saddle to product (Å; atoms in order): N5-H15 1.00, 1.32, 2.28; O6-H15 2.52, 1.33, 0.96


C=CBNN=C(C)C → C/C=[BH-]\N=[N+]=C(C)C ([1,4] hydrogen shift)

Reactant (Å):
C 3.125 1.175 1.569
C 2.708 0.870 0.332
B 1.213 0.688 -0.070
N 0.340 0.077 0.828
N -1.060 0.027 0.775
C -1.594 -0.486 -0.269
C -0.891 -1.136 -1.424
C -3.089 -0.464 -0.323
H 2.426 1.312 2.386
H 4.171 1.324 1.805
H 3.471 0.799 -0.438
H 0.786 1.067 -1.115
H 0.648 -0.139 1.764
H -1.476 -1.992 -1.757
H 0.110 -1.462 -1.153
H -0.806 -0.446 -2.263
H -3.427 0.052 -1.222
H -3.479 -1.483 -0.372
H -3.491 0.038 0.552

Transition state (Å), 61.4 kcal/mol above it:
C 2.623 0.977 1.636
C 2.617 1.115 0.222
B 1.203 1.042 -0.339
N 0.479 0.194 0.540
N -0.847 0.092 0.588
C -1.523 -0.567 -0.278
C -0.913 -1.259 -1.460
C -3.005 -0.652 -0.096
H 2.101 1.749 2.198
H 3.524 0.636 2.135
H 3.542 1.050 -0.341
H 0.734 1.511 -1.328
H 1.580 0.261 1.603
H -1.483 -2.155 -1.705
H 0.121 -1.528 -1.255
H -0.921 -0.611 -2.337
H -3.520 -0.272 -0.980
H -3.313 -1.691 0.032
H -3.314 -0.076 0.772

Product (Å), at 41.3 kcal/mol:
C 2.817 0.730 1.806
C 2.317 1.472 0.616
B 0.938 1.412 0.053
N 0.115 0.404 0.658
N -1.064 0.191 0.263
C -1.629 -0.625 -0.538
C -0.824 -1.583 -1.364
C -3.119 -0.621 -0.659
H 3.194 1.433 2.554
H 3.665 0.095 1.536
H 3.071 2.086 0.128
H 0.539 2.067 -0.865
H 2.040 0.116 2.252
H -1.251 -2.584 -1.299
H 0.209 -1.608 -1.027
H -0.841 -1.286 -2.414
H -3.414 -0.436 -1.693
H -3.527 -1.592 -0.375
H -3.553 0.147 -0.025

Changing bonds at start, saddle and product (Å; atoms numbered as listed): N4-H13 1.01, 1.53, 2.51; C1-H13 2.81, 1.26, 1.09